Computed reactions, easiest found (gas phase, no zero-point energy; products apart; closed-shell steps only; from a machine-learned potential)

reactant: S=CS
product: S=C=S.[H][H]
barrier: 74.4 ± 0.2 kcal/mol
reaction energy: 4.7 ± 0.2 kcal/mol

* * *

reactant: FC(F)(F)c1ccc(C=S)cc1
product: FC(F)(F)C1=CCC(=C=S)C=C1
barrier: 89.2 ± 0.8 kcal/mol
reaction energy: 33.3 ± 0.8 kcal/mol